Easiest reactions found, calculated (electronic energies, gas phase; reactants and products apart; closed-shell steps only; machine-learned potential)

Reactions of C=C1CC[C@H](C)C[C@@H]1F
* C=C1C=CC(C)CC1.F, ΔE 10.4 ± 0.6 kcal/mol; barrier 59.8 ± 0.6 kcal/mol  (loss of hydrogen fluoride)
* C=C(C)CC(F)C(=C)C, ΔE 20.4 ± 0.6 kcal/mol; barrier 68.3 ± 0.6 kcal/mol
* C=CCCC(=C)C(C)F, ΔE 23.8 ± 0.6 kcal/mol; barrier 114.7 ± 0.7 kcal/mol
* F[C@H]1C[C@@H]2CC[C@@H]1CC2, ΔE 114.2 ± 0.6 kcal/mol; barrier 127.7 ± 0.6 kcal/mol

* * *

Reactions of C[C@H]1OCC(=S)O[C@@H]1F
* C[C@H]1OC=C(S)O[C@@H]1F, ΔE 4.9 ± 0.6 kcal/mol; barrier 56.8 ± 0.6 kcal/mol  ([1,3] hydrogen shift)
* CC1=COC(=S)CO1.F, ΔE 12.0 ± 0.7 kcal/mol; barrier 63.6 ± 0.6 kcal/mol  (loss of hydrogen fluoride)
* C/C(=C\F)OCC(=O)S, ΔE 9.3 ± 0.7 kcal/mol; barrier 64.4 ± 0.6 kcal/mol
* C=C(S)OC(F)C(C)=O, ΔE 9.1 ± 0.7 kcal/mol; barrier 68.2 ± 0.6 kcal/mol
* CC(OCC=S)C(=O)F, ΔE 1.4 ± 0.6 kcal/mol; barrier 70.3 ± 0.6 kcal/mol
* C=CC(F)OC(=S)CO, ΔE 11.6 ± 0.7 kcal/mol; barrier 71.0 ± 0.6 kcal/mol
* F[C@H]1O[C@@]2(S)CO[C@@H]1C2, ΔE 1.0 ± 0.6 kcal/mol; barrier 71.5 ± 0.6 kcal/mol
* CCC(F)OC(=S)C=O, ΔE -1.1 ± 0.6 kcal/mol; barrier 91.8 ± 2.1 kcal/mol

* * *

Reactions of C/C(Cl)=C1/[C]O1.CNC(O)CN
* CN[C@H](CN)O[C@@H]1O/C1=C(\C)Cl, ΔE -59.4 ± 0.8 kcal/mol; barrier 21.4 ± 0.9 kcal/mol  (addition)

* * *

Reactions of C=C1OC12CC2=O
* C=C1OC(=O)C1=C, ΔE -64.0 ± 0.3 kcal/mol; barrier 13.1 ± 0.3 kcal/mol
* C=C(O)C1=CC1=O, ΔE -34.6 ± 0.3 kcal/mol; barrier 53.2 ± 0.4 kcal/mol

* * *

Reactions of CCC1(C)[C@H](S)[C@H]1S
* CCC(C)(S)/C=C/S, ΔE -6.5 ± 0.6 kcal/mol; barrier 56.7 ± 2.1 kcal/mol
* CCC(C)(C=S)CS, ΔE -6.4 ± 0.6 kcal/mol; barrier 58.7 ± 0.6 kcal/mol
* CC[C@H](C)[C@H](S)C=S, ΔE -5.7 ± 0.6 kcal/mol; barrier 58.9 ± 0.6 kcal/mol
* C=C(CC)C(S)CS, ΔE -5.8 ± 0.6 kcal/mol; barrier 60.5 ± 0.6 kcal/mol
* CCC1(C)C=C1S.S, ΔE 41.8 ± 0.6 kcal/mol; barrier 89.8 ± 0.6 kcal/mol  (loss of hydrogen sulfide)

* * *

Reactions of C#CC(C)/C(C)=N/C
* C=N[C@]1(C)C(=C)[C@@H]1C, ΔE 7.0 ± 0.6 kcal/mol; barrier 53.7 ± 0.6 kcal/mol

* * *

Reactions of CC#CC1NC1=O
* CC#CC=N.[C-]#[O+], ΔE -16.4 ± 0.5 kcal/mol; barrier 36.7 ± 0.5 kcal/mol  (retro-[2+1] cycloaddition)
* CC1=C=CC(=N)O1, ΔE 11.8 ± 2.1 kcal/mol; barrier 38.8 ± 0.5 kcal/mol  ([3,3] sigmatropic shift)
* CC#CCN=C=O, ΔE -33.2 ± 0.5 kcal/mol; barrier 47.6 ± 0.5 kcal/mol
* C=C=C=CC(N)=O, ΔE -26.1 ± 0.5 kcal/mol; barrier 50.4 ± 0.5 kcal/mol
* CC=C=CN=C=O, ΔE -32.5 ± 0.5 kcal/mol; barrier 62.5 ± 0.5 kcal/mol
* CC#CC1N=C1O, ΔE 8.0 ± 0.5 kcal/mol; barrier 70.3 ± 0.5 kcal/mol  ([1,3] hydrogen shift)

* * *

Reactions of C=C1CC1(C=S)C(C)C
* C=C1CSC=C1C(C)C, ΔE -37.9 ± 0.6 kcal/mol; barrier 29.4 ± 2.1 kcal/mol  ([3,3] sigmatropic shift)
* C=C=C/C(=C\S)C(C)C, ΔE -5.3 ± 0.6 kcal/mol; barrier 51.0 ± 0.7 kcal/mol
* C=CCC(C=S)=C(C)C, ΔE -18.8 ± 0.6 kcal/mol; barrier 53.9 ± 2.1 kcal/mol
* C#CCC(C=S)C(C)C, ΔE -0.2 ± 0.6 kcal/mol; barrier 69.0 ± 2.1 kcal/mol